Calculated relative energies of isomers, kcal/mol (gas phase, electronic energies; best shapes found; ±0.6 kcal/mol)

| isomer | energy |
|---|---|
| CC(=O)OCc1ccc(F)cc1 | 0.0 |
| C=C(O)OCc1ccc(F)cc1 | 26.7 |
| C=C1C=CC(F)=CC1OC(C)=O | 29.6 |
| C=C1OC[C@@H]2C=CC(F)=C[C@H]2O1 | 55.2 |

| isomer | energy |
|---|---|
| C=CSCNC=O | 0.0 |
| OC1C=CSCN1 | 2.5 |
| C=NC(O)CC=S | 20.0 |
| C=NC(O)/C=C\S | 22.9 |

| isomer | energy |
|---|---|
| CCNCC/C(C)=N/C | 0.0 |
| CCN(CC)/C(C)=N\C | 0.4 |
| CCN1CCC1(C)NC | 7.5 |

| isomer | energy |
|---|---|
| B/N=C(\C=C(\C)N)CO | 0.0 |
| BN=C(/C=C(\C)N)CO | 3.6 |
| BNC(=C=C(C)N)CO | 15.4 |
| BNC1=C(C(C)N)OC1 | 18.8 |
| BN/C(=C\C(C)=[NH2+])C[O-] | 47.1 |
| [BH2-]=NC(=C=C(C)[NH3+])CO | 62.9 |